Calculated reaction energies (gas phase, no zero-point energy; reactants and products apart; closed-shell steps only; machine-learned potential)

Reactions of C/N=C(\Cl)OC.O=C=NC(=O)S

| product | reaction energy (kJ/mol) | kind |
|---|---|---|
| C/N=C(/OC)SC(=O)N=C=O.Cl | -7 ± 4 |  |
| C=N[C@](Cl)(OC)[C@@](O)(S)N=C=O | 43 ± 4 | addition |


Reactions of O=NCC(S)S.S=C=C1C=CO1

| product | reaction energy (kJ/mol) | kind |
|---|---|---|
| [O-]N(CC(S)S)C1C=C(C#[S+])O1 | -21 ± 9 | addition |


Reactions of CB(N)S.CC1(S)CC1

| product | reaction energy (kJ/mol) | kind |
|---|---|---|
| C.C[C@]1(S)C[C@H]1B(N)S | -14 ± 3 |  |
| C[B-]1(S)CC(C)(S)C[NH2+]1 | -52 ± 3 |  |


Reactions of C/C(Cl)=N/O[C@H](C)[C@H](C)C=O

| product | reaction energy (kJ/mol) | kind |
|---|---|---|
| C/C=C(/C)O/N=C(/C)Cl.C=O | 128 ± 3 | loss of formaldehyde |
| C=C(Cl)NO[C@H](C)[C@H](C)C=O | 74 ± 3 | [1,3] hydrogen shift |


Reactions of C#CP/C(O)=C/C

| product | reaction energy (kJ/mol) | kind |
|---|---|---|
| C=C=P.CC=C=O | 75 ± 2 |  |
| C=C=[PH]=C(O)C=C | 158 ± 2 | [1,6] hydrogen shift |
| CC1C=C=[PH]=C1O | 164 ± 9 | ring closure (ring of 5) |


Reactions of C/C=C(\N)C(C)(O)N(C)NC

| product | reaction energy (kJ/mol) | kind |
|---|---|---|
| C=NNC.CC/C(N)=C(\C)O | 52 ± 3 |  |
| C/C=C(\N)C(C)=O.CNNC | 33 ± 3 |  |


Reactions of N=C=C=C1CO1

| product | reaction energy (kJ/mol) | kind |
|---|---|---|
| N=C=C1CC1=O | -69 ± 2 | [1,3] shift of a group |
| N=C=C=CC=O | -114 ± 2 |  |
| O=C1C#CNC1 | 76 ± 2 | [1,5] shift of a group |
| N#C/C=C1\CO1 | -154 ± 2 |  |


Reactions of CNCCOCN

| product | reaction energy (kJ/mol) | kind |
|---|---|---|
| C=COCN.CN | 57 ± 2 | loss of methylamine |
| C=O.CNCCN | 59 ± 2 | loss of formaldehyde |